Calculated reactions, lowest barriers found (gas phase, electronic energies; relative to separate molecules; products apart, ions in contact; closed-shell steps only)

Reactions of CC[C@@](P)(OC)[C@@H]1C=NN1

| product | barrier (eV) | reaction energy (eV) |
|---|---|---|
| CCC(P)(/C=C\N=N)OC | 1.53 ± 0.03 | -0.25 ± 0.03 |
| C#N.CCC(P)(C=N)OC | 1.72 ± 0.09 | -0.93 ± 0.03 |
| C1=CNN1.CCC(=P)OC | 2.17 ± 0.03 | 1.00 ± 0.03 |
| CCC(=P)C1C=NN1.CO | 2.23 ± 0.03 | 0.59 ± 0.03 |

---

Reactions of CC(C)C(=O)S.CC=C1CNC1

| product | barrier (eV) | reaction energy (eV) |
|---|---|---|
| CCC1(OC(=S)C(C)C)CNC1 | 1.18 ± 0.04 | -0.71 ± 0.04 |
| CCC1(SC(=O)C(C)C)CNC1 | 1.89 ± 0.04 | -1.16 ± 0.04 |

---

Reactions of C#CC(CN)C(=O)CN

| product | barrier (eV) | reaction energy (eV) |
|---|---|---|
| C#C/C(CN)=C(/O)CN | 1.90 ± 0.03 | 0.07 ± 0.03 |
| C=C=CC(=O)CN.C=N | 1.97 ± 0.03 | 0.84 ± 0.03 |
| NCc1ccoc1CN | 2.74 ± 0.03 | -1.22 ± 0.03 |
| NCC1=C=COC1CN | 2.83 ± 0.03 | 1.59 ± 0.03 |
| C#CC(CN)/C(O)=C/N | 3.50 ± 0.03 | 0.38 ± 0.03 |
| NCC1C=CNCC1=O | 3.74 ± 0.03 | -1.30 ± 0.03 |

---

Reactions of CS/N=C(/C)Cl.O=C1C=NC1

| product | barrier (eV) | reaction energy (eV) |
|---|---|---|
| CSN([C@@H]1N=CC1=O)[C@@H](C)Cl | 1.98 ± 0.03 | -0.48 ± 0.03 |

---

Reactions of CC(=O)N1COCC1(O)S

| product | barrier (eV) | reaction energy (eV) |
|---|---|---|
| C/C(O)=N\COCC(=O)S | 1.01 ± 0.03 | 0.46 ± 0.03 |
| CC(=O)N1COCC1=O.S | 1.56 ± 0.03 | -0.02 ± 0.03 |
| CC(=O)N1COCC1=S.O | 1.64 ± 0.03 | 0.17 ± 0.03 |
| CC(=O)NCOCC(O)=S | 1.67 ± 0.03 | -0.09 ± 0.03 |

---

Reactions of CCC1ON(C)CC1=N

| product | barrier (eV) | reaction energy (eV) |
|---|---|---|
| C=NCC(=N)C(O)CC | 2.67 ± 0.03 | -1.05 ± 0.03 |
| C/C=C/C(=N)CN(C)O | 3.00 ± 0.03 | 0.36 ± 0.03 |
| CCC(C#N)ON(C)C | 4.22 ± 0.03 | 0.05 ± 0.03 |

---

Reactions of BCC(O)/C=N/NC

| product | barrier (eV) | reaction energy (eV) |
|---|---|---|
| B/C=C/C=N/NC.O | 2.23 ± 0.02 | 0.18 ± 0.02 |
| BC/C(O)=C\NNC | 3.20 ± 0.02 | 0.41 ± 0.02 |

---

Reactions of CCNCS.S=C1C=NPC1

| product | barrier (eV) | reaction energy (eV) |
|---|---|---|
| CC[NH2+]CS.[S-]C1=CN=[PH]=C1 | 0.49 ± 0.03 | -0.10 ± 0.03 |
| CCNCSC1(S)C=NPC1 | 1.19 ± 0.03 | -0.69 ± 0.03 |

---

Reactions of CB(C#CC=C=N)ON

| product | barrier (eV) | reaction energy (eV) |
|---|---|---|
| C[B-]1=C=C=CC(=N)[NH2+]O1 | 1.54 ± 0.03 | 1.04 ± 0.03 |

---

Reactions of F/C=N/C1(F)OCO1

| product | barrier (eV) | reaction energy (eV) |
|---|---|---|
| C=O.O=C(F)/N=C/F | 1.60 ± 0.02 | -0.13 ± 0.02 |

---

Reactions of COC(C)(C)O.P/C=C(\Cl)CS

| product | barrier (eV) | reaction energy (eV) |
|---|---|---|
| COC(C)(C)O[C@@H](P)[C@H](Cl)CS | 2.60 ± 0.04 | -0.46 ± 0.04 |

---

Reactions of NC(N)CCl.O=NC1=C(F)SN1

| product | barrier (eV) | reaction energy (eV) |
|---|---|---|
| NC(N)(CCl)C1(F)SN/C1=N/O | 1.18 ± 0.04 | -1.73 ± 0.04 |